Isomers by computed energy, kJ/mol (gas phase, no zero-point energy; best shapes found; from a machine-learned potential, ±2 kJ/mol)

C/C=C1\CC(O)CS1  0
CS[C@@H]1C=CO[C@H]1C  38
C/C=C(\CC=O)SC  50
C/C=C(\C=C/O)SC  58
C/C=C(\C=C\O)SC  75
C=C[C@@]1(SC)C[C@H]1O  130

---

CC1CC=C([SiH3])C1  0
C1CC[C@H]2[SiH2][C@H]2C1  61
C=CCC/C=C/[SiH3]  85
C=CCC([SiH3])C=C  96

---

O=C=NNCC=S  0
O=C1SC2CNN12  17
O[C@@]12S[C@H]3CN1N32  134

---

C[C@]1([C@](C)(N)F)C[C@@H](O)SS1  0
C[C@](/C=C/O)(SS)[C@](C)(N)F  56
CC(N)(F)C1(C)C(CO)S1=S  88